Computed reactions and their energies (gas phase, electronic energies; reactants and products apart; ±0.6 kcal/mol)

{"reactant": "C=C(N)CC(N)O", "reactions_kcal_mol": [{"product": "C=C(C)N.NC=O", "reaction_energy": 1.8}, {"product": "C=C(N)CC=O.N", "reaction_energy": 12.5, "type": "loss of ammonia"}, {"product": "C=C(C)N.N=CO", "reaction_energy": 12.6}, {"product": "C=C(N)CC=N.O", "reaction_energy": 14.6, "type": "loss of water"}, {"product": "C=C(N)[CH-]C([NH3+])O", "reaction_energy": 52.6, "type": "[1,3] hydrogen shift"}]}

* * *

{"reactant": "C=CC(C)C=C.CCNPCBr", "reactions_kcal_mol": [{"product": "C=C[C@@H](C)[C@@H](CCBr)PNCC", "reaction_energy": -21.8}]}

* * *

{"reactant": "C=C=O.NC1=CNO1", "reactions_kcal_mol": [{"product": "C=C(O)C1NOC1=N", "reaction_energy": -33.4, "type": "addition"}, {"product": "C=C(O)C1(N)C=NO1", "reaction_energy": -32.7, "type": "addition"}, {"product": "CC(=O)C1(N)C=NO1", "reaction_energy": -42.3, "type": "addition"}, {"product": "C=C(O)NC1=CNO1", "reaction_energy": -12.0, "type": "addition"}, {"product": "CC(=O)NC1=CNO1", "reaction_energy": -37.3, "type": "addition"}]}

* * *

{"reactant": "C/C(O)=C/P.C=C(N)/C=C\\S", "reactions_kcal_mol": [{"product": "CC(=O)[C@@H](P)[C@](C)(N)/C=C\\S", "reaction_energy": -21.9, "type": "addition"}, {"product": "C=C(N)C[C@@H](S)[C@@H](P)C(C)=O", "reaction_energy": -25.2, "type": "addition"}, {"product": "C/C(N)=C/C(S)/C(P)=C(\\C)O", "reaction_energy": -22.7, "type": "addition"}]}